Calculated reaction energies (electronic energies, gas phase; relative to separate molecules; products apart, ions in contact; closed-shell steps only)

{
 "reactant": "C=C(Cl)/C=C\\O.SNCCCl",
 "reactions_ev": [
  {
   "product": "C/C(Cl)=C/C=[OH+].[S-]NCCCl",
   "reaction_energy": 0.67,
   "error": 0.09,
   "type": "hydrogen transfer between molecules"
  },
  {
   "product": "C=C(Cl)CC(O)N(S)CCCl",
   "reaction_energy": -0.81,
   "error": 0.03,
   "type": "addition"
  }
 ]
}

{
 "reactant": "C=C(/C=N\\N[SiH3])C(C)SC",
 "reactions_ev": [
  {
   "product": "CSC(C)/C(C)=C/N=N/[SiH3]",
   "reaction_energy": 0.38,
   "error": 0.03,
   "type": "[1,5] hydrogen shift"
  }
 ]
}

{
 "reactant": "CC/C(C)=C/C(C)OC",
 "reactions_ev": [
  {
   "product": "C/C=C/C(C)CC.C=O",
   "reaction_energy": 0.53,
   "error": 0.02,
   "type": "loss of formaldehyde"
  },
  {
   "product": "C=C/C=C(\\C)CC.CO",
   "reaction_energy": 0.65,
   "error": 0.02,
   "type": "loss of methanol"
  },
  {
   "product": "C=C(/C=C\\C)CC.CO",
   "reaction_energy": 0.78,
   "error": 0.02,
   "type": "loss of methanol"
  },
  {
   "product": "C.C=C(/C=C/OC)CC",
   "reaction_energy": 0.71,
   "error": 0.02,
   "type": "loss of methane"
  },
  {
   "product": "CC=C=C(C)CC.CO",
   "reaction_energy": 1.19,
   "error": 0.02,
   "type": "loss of methanol"
  },
  {
   "product": "C.C=C(/C=C\\OC)CC",
   "reaction_energy": 0.81,
   "error": 0.02,
   "type": "loss of methane"
  }
 ]
}

{
 "reactant": "C#CC(C)(C=C)POC",
 "reactions_ev": [
  {
   "product": "C#CC1(C)CCP1OC",
   "reaction_energy": -0.49,
   "error": 0.03
  },
  {
   "product": "C#C[C@@]1(C)[C@H](C)P1OC",
   "reaction_energy": -0.36,
   "error": 0.03
  },
  {
   "product": "COPC1CC=C=C1C",
   "reaction_energy": 1.14,
   "error": 0.09
  }
 ]
}

{
 "reactant": "OC1N=CN=CO1",
 "reactions_ev": [
  {
   "product": "O=C/N=C\\N=C\\O",
   "reaction_energy": 0.07,
   "error": 0.02,
   "type": "ring opening"
  },
  {
   "product": "OC1=NC=NCO1",
   "reaction_energy": -0.34,
   "error": 0.02,
   "type": "[1,5] hydrogen shift"
  },
  {
   "product": "OC1N=COC=N1",
   "reaction_energy": 0.09,
   "error": 0.02,
   "type": "[1,3] shift of a group"
  }
 ]
}

{
 "reactant": "CC(C)[C@@H](F)OCN1O[C@@H]1C",
 "reactions_ev": [
  {
   "product": "C=CN(O)COC(F)C(C)C",
   "reaction_energy": -0.23,
   "error": 0.03
  }
 ]
}

{
 "reactant": "O=C(Br)S[B-]1(SC#CF)[NH2+]O1",
 "reactions_ev": [
  {
   "product": "O=C1S[B-]2([NH2+]O2)S/C1=C(\\F)Br",
   "reaction_energy": -2.17,
   "error": 0.03
  },
  {
   "product": "OC1(Br)ONB(SC#CF)S1",
   "reaction_energy": 0.13,
   "error": 0.03
  }
 ]
}

{
 "reactant": "C=CC(C)C(C)(N)N",
 "reactions_ev": [
  {
   "product": "C/C=C\\C.CC(=N)N",
   "reaction_energy": 0.32,
   "error": 0.02
  },
  {
   "product": "C=CC(C)C(C)=N.N",
   "reaction_energy": 0.49,
   "error": 0.02,
   "type": "loss of ammonia"
  },
  {
   "product": "C/C=C/C.C=C(N)N",
   "reaction_energy": 0.69,
   "error": 0.02
  },
  {
   "product": "C/C=C\\C.C=C(N)N",
   "reaction_energy": 0.73,
   "error": 0.02
  },
  {
   "product": "C=CC(C)C(=C)N.N",
   "reaction_energy": 0.63,
   "error": 0.02,
   "type": "loss of ammonia"
  },
  {
   "product": "C/C=C/CC(C)(N)N",
   "reaction_energy": -0.09,
   "error": 0.02,
   "type": "[1,3] shift of a group"
  },
  {
   "product": "C[C@@H]1N[C@@](C)(N)[C@@H]1C",
   "reaction_energy": 0.15,
   "error": 0.02
  },
  {
   "product": "C.C=CC(C)C(=N)N",
   "reaction_energy": 0.24,
   "error": 0.02,
   "type": "loss of methane"
  }
 ]
}